Computed reactant, transition state and product (electronic energies, gas phase; machine-learned potential, ±0.7 kcal/mol)

C=C1SCC2CC=C1C2 → CC1=C2C=CC(CS1)C2 ([1,5] hydrogen shift)

19
reactant, positions in Å
C 2.409 1.781 0.173
C 1.225 1.170 0.199
S 0.092 1.296 1.586
C -0.982 -0.191 1.361
C -1.445 -0.542 -0.094
C -0.623 -1.736 -0.640
C 0.739 -1.062 -0.702
C 0.559 0.275 -0.748
C -0.914 0.559 -1.004
H 2.776 2.335 1.025
H 3.018 1.736 -0.718
H -1.841 0.051 1.988
H -0.475 -1.042 1.811
H -2.525 -0.698 -0.125
H -0.605 -2.593 0.033
H -1.014 -2.074 -1.605
H 1.657 -1.540 -0.395
H -1.176 0.377 -2.047
H -1.216 1.564 -0.721

19
transition state, 65 kcal/mol above the reactant
C 1.939 0.127 0.720
C 1.032 1.082 0.208
S -0.105 1.654 1.460
C -1.145 0.131 1.298
C -1.249 -0.365 -0.160
C -0.053 -1.262 -0.643
C 0.728 -0.476 -1.528
C 0.417 0.843 -1.034
C -1.097 0.881 -1.061
H 2.271 0.232 1.744
H 2.623 -0.380 0.046
H -2.131 0.412 1.664
H -0.725 -0.634 1.948
H -2.190 -0.896 -0.289
H 0.869 -1.046 0.341
H -0.187 -2.334 -0.727
H 1.684 -0.797 -1.917
H -1.477 0.720 -2.064
H -1.544 1.771 -0.629

19
product, +3 kcal/mol relative to the reactant
C 2.320 0.498 0.744
C 0.958 0.945 0.317
S -0.227 1.322 1.563
C -1.351 -0.120 1.196
C -1.531 -0.433 -0.315
C -0.534 -1.450 -0.894
C 0.584 -0.831 -1.308
C 0.392 0.591 -0.865
C -1.078 0.824 -1.076
H 2.795 1.247 1.376
H 2.958 0.326 -0.122
H -2.306 0.172 1.630
H -0.970 -0.978 1.743
H -2.566 -0.720 -0.501
H 2.253 -0.425 1.325
H -0.723 -2.513 -0.938
H 1.473 -1.289 -1.711
H -1.332 0.746 -2.132
H -1.451 1.751 -0.653

Bond lengths, start to saddle to product (Å; atoms in order): C6–H15 1.09, 1.36, 3.71; C1–H15 5.31, 1.63, 1.09